Computed reactions, easiest found (gas phase, electronic energies; reactants and products apart; ±3 kJ/mol)

From CCCOCOC.F
→ CCCO.COCF: ΔE = 11 kJ/mol; barrier 192 kJ/mol
→ CCC(F)OCOC.[H][H]: ΔE = 50 kJ/mol; barrier 361 kJ/mol
From C=CCOCOC.F
→ COCOCC(C)F: ΔE = -71 kJ/mol; barrier 184 kJ/mol
→ COCOCCCF: ΔE = -51 kJ/mol; barrier 210 kJ/mol
→ C=CCO.COCF: ΔE = 13 kJ/mol; barrier 212 kJ/mol
From COCOCP(C)C.F
→ CO.CP(C)COCF: ΔE = 18 kJ/mol; barrier 218 kJ/mol
→ COC(F)OCP(C)C.[H][H]: ΔE = 49 kJ/mol; barrier 275 kJ/mol
→ C.COCOCP(C)F: ΔE = -50 kJ/mol; barrier 279 kJ/mol
→ COCOC.CP(C)F: ΔE = -59 kJ/mol; barrier 283 kJ/mol
From COCOCC(F)F.F
→ CO.FCOCC(F)F: ΔE = 12 kJ/mol; barrier 221 kJ/mol